Easiest reactions found, calculated (electronic energies, gas phase; products apart; closed-shell steps only)

Reactant: CN[C@@H](N)[C@@H](C)NN
Product: C/N=C/C(C)NN.N
Reaction energy: 9 ± 1 kcal/mol
Barrier: 56 ± 1 kcal/mol

Reactant: CN[C@@H](N)[C@@H](C)NN
Product: CC(C=N)NN.CN
Reaction energy: 17 ± 1 kcal/mol
Barrier: 60 ± 1 kcal/mol

Reactant: CN[C@@H](N)[C@@H](C)NN
Product: C/N=C\C(C)NN.N
Reaction energy: 16 ± 1 kcal/mol
Barrier: 61 ± 1 kcal/mol

Reactant: CN[C@@H](N)[C@@H](C)NN
Product: C/C=N/N.C[NH2+][CH-]N
Reaction energy: 73 ± 1 kcal/mol
Barrier: 71 ± 1 kcal/mol

Reactant: CN[C@@H](N)[C@@H](C)NN
Product: CN/C=C(\C)NN.N
Reaction energy: 14 ± 1 kcal/mol
Barrier: 77 ± 1 kcal/mol

Reactant: CN[C@@H](N)[C@@H](C)NN
Product: CNC(N)C(C)=N.N
Reaction energy: -16 ± 1 kcal/mol
Barrier: 78 ± 1 kcal/mol


Reactant: Cl[C@@]1(Br)CC[C@@H]2C=C(C2)O1
Product: C=C1C=CCCC(Cl)(Br)O1
Reaction energy: -42 ± 1 kcal/mol
Barrier: 24 ± 1 kcal/mol

Reactant: Cl[C@@]1(Br)CC[C@@H]2C=C(C2)O1
Product: O=C1C[C@@H]2CC[C@@](Cl)(Br)[C@H]12
Reaction energy: -54 ± 1 kcal/mol
Barrier: 34 ± 2 kcal/mol

Reactant: Cl[C@@]1(Br)CC[C@@H]2C=C(C2)O1
Product: Br.ClC1=CCC2C=C(C2)O1
Reaction energy: 13 ± 1 kcal/mol
Barrier: 35 ± 1 kcal/mol

Reactant: Cl[C@@]1(Br)CC[C@@H]2C=C(C2)O1
Product: BrC1=CCC2C=C(C2)O1.Cl
Reaction energy: 12 ± 1 kcal/mol
Barrier: 41 ± 1 kcal/mol